Easiest reactions found, calculated (gas phase, no zero-point energy; reactants and products apart; from a machine-learned potential)

# C=C/C=C\C(=O)CC(C)C

| product | barrier (kJ/mol) | reaction energy (kJ/mol) | kind |
|---|---|---|---|
| CC(C)CC1=CC=CCO1 | 98 ± 2 | -4 ± 2 | ring closure (ring of 6) |
| C=C=C/C=C(\O)CC(C)C | 171 ± 2 | 80 ± 2 | [1,5] hydrogen shift |
| CC(C)C[C@@]12CC=C[C@@H]1O2 | 220 ± 2 | 41 ± 2 |  |
| CC(C)CC1=C[C@@H]2C[C@@H]2O1 | 233 ± 9 | 46 ± 2 |  |
| CC(C)/C=C1/C=CCCO1 | 290 ± 2 | -3 ± 2 |  |
| CC(C)C/C(O)=C/C1C=C1 | 302 ± 2 | 192 ± 2 |  |
| C=CC=C=C(O)CC(C)C | 306 ± 2 | 103 ± 2 | [1,3] hydrogen shift |
| CC(C)C1CCC=CC1=O | 371 ± 2 | -83 ± 2 |  |

* * *

# C=C(Cl)C1(Cl)CCO1

| product | barrier (kJ/mol) | reaction energy (kJ/mol) | kind |
|---|---|---|---|
| C=C(Cl)C1=CCO1.Cl | 156 ± 2 | 82 ± 2 | loss of hydrogen chloride |
| C=C(Cl)C(=C)Cl.C=O | 230 ± 9 | 47 ± 2 | retro-[2+2] cycloaddition |
| C=C(Cl)C(=O)CCCl | 252 ± 2 | -95 ± 2 |  |
| C=C.C=C(Cl)C(=O)Cl | 265 ± 2 | 5 ± 2 | retro-[2+2] cycloaddition |
| C=C1CCOC1(Cl)Cl | 362 ± 2 | -69 ± 2 |  |

* * *

# C=C=C(C(C)C)C(N)O

| product | barrier (kJ/mol) | reaction energy (kJ/mol) | kind |
|---|---|---|---|
| CC#CC(C)C.NC=O | 168 ± 3 | -10 ± 3 |  |
| C=C=C(C=O)C(C)C.N | 172 ± 3 | 22 ± 3 | loss of ammonia |
| C=C1[NH2+]C(O)[C-]1C(C)C | 200 ± 3 | 157 ± 3 | ring closure (ring of 4) |
| C=C=C(C=N)C(C)C.O | 214 ± 3 | 42 ± 3 | loss of water |
| C=C[C@@]1(C(C)C)O[C@H]1N | 225 ± 3 | -12 ± 3 |  |
| C=CC.CC#CC(N)O | 257 ± 3 | 110 ± 3 | loss of propene |
| C=C=CC(C)C.NC=O | 264 ± 3 | 3 ± 3 |  |
| C=C[C@@]1(C(C)C)N[C@H]1O | 280 ± 3 | 10 ± 3 |  |

* * *

# C=CC(=O)COc1ccccc1.O

| product | barrier (kJ/mol) | reaction energy (kJ/mol) | kind |
|---|---|---|---|
| OC/C=C(\O)COc1ccccc1 | 133 ± 2 | -10 ± 2 | addition |
| C=CC(O)(O)COc1ccccc1 | 176 ± 2 | -34 ± 2 | addition |
| O=C(CCO)COc1ccccc1 | 227 ± 2 | -46 ± 2 | addition |
| C=CC(=O)COC1(O)C=CC=CC1 | 290 ± 2 | 66 ± 2 | addition |
| C=CC(=O)COC1(O)C=CCC=C1 | 291 ± 2 | 72 ± 2 | addition |
| C=CC(=O)COC1=CC(O)CC=C1 | 301 ± 2 | 82 ± 2 | addition |

* * *

# C=CC(=O)CC1CO1.CN

| product | barrier (kJ/mol) | reaction energy (kJ/mol) | kind |
|---|---|---|---|
| CNC/C=C(\O)CC1CO1 | 44 ± 3 | -60 ± 3 | addition |

* * *

# C=C1[C@@H](C)O[C@@]2(SC)[C@@H](Br)N12

| product | barrier (kJ/mol) | reaction energy (kJ/mol) | kind |
|---|---|---|---|
| C=C1N=C[C@@](Br)(SC)O[C@@H]1C | 86 ± 3 | -89 ± 3 |  |
| C=C1C(C)OC(SC)=[N+]1[CH-]Br | 168 ± 3 | 88 ± 3 | ring opening |
| C=CC(=C)N1[C@H](Br)[C@@]1(O)SC | 280 ± 3 | 20 ± 3 |  |